Calculated reactions, lowest barriers found (gas phase, electronic energies; reactants and products apart; closed-shell steps only; from a machine-learned potential)

C=NNC(C)(N)CO

| product | reaction energy (kcal/mol) | barrier (kcal/mol) | kind |
|---|---|---|---|
| C=N[N-]C(C)([NH3+])CO | 34.5 ± 0.6 | 45.6 ± 0.6 | [1,3] hydrogen shift |
| C=N/N=C(\C)CO.N | 10.4 ± 0.6 | 50.2 ± 0.6 | loss of ammonia |
| CC(=N)CO.CN=N | 19.2 ± 0.6 | 54.9 ± 0.6 |  |
| C=C(N)CO.CN=N | 24.9 ± 0.6 | 56.1 ± 0.6 |  |
| C=NN.CC(=N)CO | 17.0 ± 0.6 | 57.9 ± 0.6 |  |
| C/C(N)=C/O.CN=N | 22.3 ± 0.6 | 58.8 ± 0.6 |  |
| C#N.CC(N)(N)CO | -11.9 ± 0.6 | 62.9 ± 0.6 | loss of hydrogen cyanide |

CNC(O)(F)S

| product | reaction energy (kcal/mol) | barrier (kcal/mol) | kind |
|---|---|---|---|
| CNC(O)=S.F | -8.7 ± 0.4 | 23.4 ± 0.4 | loss of hydrogen fluoride |
| CNC(=O)S.F | -8.9 ± 0.4 | 25.3 ± 0.4 | loss of hydrogen fluoride |
| CNC(=O)F.S | -9.4 ± 0.4 | 28.9 ± 0.4 | loss of hydrogen sulfide |
| CN.O=C(F)S | 5.5 ± 0.4 | 35.8 ± 0.4 | loss of methylamine |

C#C[C@@H]1CCCN[Si@H]1CCO

| product | reaction energy (kcal/mol) | barrier (kcal/mol) | kind |
|---|---|---|---|
| C#C[C@@H]1CCCN[Si@H]1C=C.O | 15.1 ± 0.8 | 70.6 ± 0.8 | loss of water |
| OCC[Si@@H]1NC[C@@H]2CC=C1C2 | -1.7 ± 0.8 | 74.9 ± 0.8 |  |
| C#C[C@H](CC=C)[Si@@H](N)CCO | 12.5 ± 0.8 | 78.3 ± 0.8 |  |
| C1=C2COCC[SiH]2NCCC1 | -19.4 ± 0.8 | 78.4 ± 0.8 |  |
| C#CC1CCCN=[SiH]1.CCO | 55.0 ± 0.8 | 93.0 ± 0.8 | loss of ethanol |

C[C@@H]1O[C@@]1(Cl)/C=N\S

| product | reaction energy (kcal/mol) | barrier (kcal/mol) | kind |
|---|---|---|---|
| C[C@@H]1SN=C[C@@]1(O)Cl | -33.0 ± 0.6 | 49.3 ± 2.1 |  |

CC=C=CC(C)(C)C(=O)Cl

| product | reaction energy (kcal/mol) | barrier (kcal/mol) | kind |
|---|---|---|---|
| C#CC(C)OC(Cl)=C(C)C | 28.7 ± 0.7 | 52.0 ± 0.7 | [3,3] sigmatropic shift |
| C#CCC.C=C(C)C(=O)Cl | 24.8 ± 0.7 | 57.1 ± 0.7 |  |
| CC1C(=O)C(C)(C)C=C1Cl | -25.8 ± 0.7 | 68.4 ± 0.7 |  |
| CC#C[C@@H]1C(C)(C)[C@]1(O)Cl | 23.9 ± 0.7 | 71.1 ± 0.7 |  |
| C[C@@H]1C=C[C@@](C)(C(=O)Cl)C1 | -28.1 ± 0.7 | 107.4 ± 0.7 |  |

CCPNC.CN(P)CCO

| product | reaction energy (kcal/mol) | barrier (kcal/mol) | kind |
|---|---|---|---|
| CC/P=N\C.CCN(C)P.O | 9.2 ± 0.8 | 86.5 ± 0.8 | loss of water |

CN=C=C=C(S)N1CC1

| product | reaction energy (kcal/mol) | barrier (kcal/mol) | kind |
|---|---|---|---|
| CN=C=C=C([S-])[NH+]1CC1 | 11.0 ± 0.6 | 27.1 ± 0.7 | [1,3] hydrogen shift |
| CNC#CC(=S)N1CC1 | -7.4 ± 0.6 | 29.8 ± 0.7 | [1,5] hydrogen shift |
| CN=C=CC(=S)N1CC1 | -24.8 ± 0.6 | 33.6 ± 0.7 | [1,3] hydrogen shift |
| CN=C=C1CCN=C1S | -49.4 ± 0.6 | 41.6 ± 0.6 | [1,3] shift of a group |
| CN=C=C/C(S)=[N+]1\[CH-]C1 | 28.7 ± 0.6 | 52.0 ± 0.7 | [1,4] hydrogen shift |
| C/N=C\C#CS.C1=NC1 | 28.9 ± 0.6 | 56.8 ± 0.6 |  |

CC(C)C1CC[SiH2]O1

| product | reaction energy (kcal/mol) | barrier (kcal/mol) | kind |
|---|---|---|---|
| CC(C)=CCC[SiH2]O | 4.7 ± 0.6 | 64.6 ± 0.6 |  |
| CC(C)/C=C/C[SiH2]O | 6.2 ± 0.6 | 75.6 ± 0.6 |  |
| CC(C)/C=C\C[SiH2]O | 5.6 ± 0.6 | 77.3 ± 0.6 |  |
| CC(C)CCC[SiH]=O | 17.4 ± 0.6 | 81.9 ± 0.6 |  |

COC#CCC(=S)B(C)N

| product | reaction energy (kcal/mol) | barrier (kcal/mol) | kind |
|---|---|---|---|
| COC#C/C=C(\S)B(C)N | -7.1 ± 0.7 | 60.3 ± 0.7 | [1,3] hydrogen shift |

C=C(O)C1(C(C)(C)Cl)CC1

| product | reaction energy (kcal/mol) | barrier (kcal/mol) | kind |
|---|---|---|---|
| C=C(C)C1(C(=C)O)CC1.Cl | 19.5 ± 0.7 | 36.0 ± 0.8 | loss of hydrogen chloride |
| C=C(O)C(CCCl)=C(C)C | -4.8 ± 0.7 | 49.2 ± 0.7 |  |
| C=C(C)Cl.CC(O)=C1CC1 | 35.4 ± 0.7 | 69.6 ± 0.7 |  |

C=C(C[SiH3])OCC

| product | reaction energy (kcal/mol) | barrier (kcal/mol) | kind |
|---|---|---|---|
| C=C.CC(=O)C[SiH3] | 6.7 ± 0.5 | 49.3 ± 0.5 | loss of ethylene |
| C=C=C.CCO[SiH3] | 13.3 ± 0.5 | 51.0 ± 0.5 |  |
| CC/[O+]=C(\C)C[SiH2-] | 30.8 ± 0.5 | 55.7 ± 0.5 | [1,4] hydrogen shift |
| C=C.C=C(O)C[SiH3] | 19.0 ± 0.5 | 71.6 ± 0.5 | loss of ethylene |
| C=C=C[SiH3].CCO | 32.0 ± 0.5 | 76.0 ± 0.5 | loss of ethanol |
| C=CC[SiH2]OCC | -31.0 ± 0.5 | 80.7 ± 0.5 |  |
| C=CC[SiH3].CC=O | 12.0 ± 0.5 | 103.9 ± 2.1 | loss of acetaldehyde |

NN=C=S.OC#CCCl

| product | reaction energy (kcal/mol) | barrier (kcal/mol) | kind |
|---|---|---|---|
| N/N=C(\S)C(=C=O)CCl | -52.5 ± 0.6 | 14.8 ± 0.7 | addition |